[3+2] cycloaddition, calculated barrier and reaction energy (gas phase, no zero-point energy; relative to the pair in contact; from a machine-learned potential)

barrier, reaction energy in eV
N#Cc1ccc(C(F)(F)F)cc1.[N-]=[N+]=[N-]>>FC(F)(F)c1ccc(-c2nn[n-]n2)cc1  0.92 ± 0.05  -1.29 ± 0.05
N#Cc1ccc(C(F)(F)F)cc1.[N-]=[N+]=[N-]>>N#CC1=C[C@@H]2N=N[N-][C@]2(C(F)(F)F)C=C1  1.13 ± 0.05  0.81 ± 0.05
N#CCCl.[N-]=[N+]=[N-]>>ClCc1nn[n-]n1  1.17 ± 0.02  -1.00 ± 0.02
CN(C)C#N.[N-]=[N+]=[N-]>>CN(C)c1nnn[n-]1  1.29 ± 0.03  -0.85 ± 0.03
COCC#N.[N-]=[N+]=[N-]>>COCc1nnn[n-]1  1.30 ± 0.02  -0.87 ± 0.03
C#N.[N-]=[N+]=[N-]>>c1nnn[n-]1  1.49 ± 0.02  -0.63 ± 0.02
C#N.[N-]=[N+]=[N-]>>c1nn[n-]n1  1.49 ± 0.02  -0.63 ± 0.02